Calculated start, saddle point and product (gas phase, no zero-point energy; machine-learned potential, ±0.6 kcal/mol)

C=C1OCC(O)OP1 → C=C(OCC=O)PO

Start (Å)
C 1.493 -0.720 -2.004
C 0.783 -0.125 -1.043
O 1.216 -0.178 0.255
C 0.384 0.462 1.207
C -1.062 0.024 1.112
O -1.098 -1.356 1.291
O -1.666 0.366 -0.131
P -0.748 0.768 -1.440
H 2.430 -1.213 -1.786
H 1.124 -0.711 -3.018
H 0.439 1.549 1.105
H 0.773 0.179 2.181
H -1.648 0.539 1.878
H -2.002 -1.645 1.148
H -0.264 2.028 -0.989

Saddle point (Å), 45.2 kcal/mol above the start
C 1.460 -0.815 -1.946
C 0.741 -0.218 -0.989
O 1.201 -0.243 0.302
C 0.448 0.468 1.258
C -0.957 -0.049 1.444
O -1.230 -1.311 1.381
O -1.747 0.213 -0.115
P -0.828 0.582 -1.451
H 2.416 -1.269 -1.728
H 1.077 -0.849 -2.953
H 0.414 1.538 1.030
H 0.967 0.340 2.207
H -1.569 0.605 2.074
H -1.754 -0.913 0.278
H -0.484 1.889 -1.025

Product (Å), 8.2 kcal/mol from the start
C 1.330 -1.178 -1.648
C 0.728 -0.239 -0.909
O 1.277 0.072 0.312
C 0.432 0.619 1.290
C -0.571 -0.360 1.847
O -0.656 -1.513 1.513
O -1.866 0.593 -0.558
P -0.652 0.665 -1.687
H 2.189 -1.715 -1.273
H 0.960 -1.397 -2.637
H -0.110 1.500 0.935
H 1.078 0.942 2.108
H -1.240 0.071 2.616
H -2.524 -0.048 -0.834
H -0.218 1.956 -1.309

Bond lengths, start to saddle to product (Å; atoms in order): C5–O7 1.42, 1.77, 2.89; O6–H14 0.96, 1.28, 3.34; O7–H14 2.41, 1.19, 0.96


FC1=C(Br)CCN1S → FC1=NCCC1(S)Br ([1,3] shift of a group)

Start (Å)
F 1.244 2.108 -0.287
C 0.638 0.983 0.024
C 0.505 0.434 1.230
Br 1.210 1.109 2.815
C -0.308 -0.824 1.127
C -0.310 -1.051 -0.398
N 0.084 0.242 -1.027
S -1.123 1.072 -1.929
H -1.306 -0.684 1.548
H 0.160 -1.659 1.645
H -1.271 -1.366 -0.792
H 0.445 -1.787 -0.670
H -0.493 1.036 -3.109

Saddle point (Å), 37.5 kcal/mol above the start
F 1.605 1.941 -0.426
C 0.989 0.796 -0.223
C 0.492 0.418 1.029
Br 0.742 1.337 2.606
C -0.104 -0.940 0.900
C 0.130 -1.214 -0.605
N 0.753 -0.022 -1.202
S -1.641 1.472 -1.054
H -1.160 -0.943 1.171
H 0.407 -1.659 1.543
H -0.792 -1.430 -1.135
H 0.813 -2.049 -0.761
H -2.759 1.903 -1.667

Product (Å), -21.9 kcal/mol from the start
F 1.516 1.926 -0.938
C 0.924 0.782 -0.665
C -0.108 0.736 0.435
Br 0.545 1.607 2.056
C -0.227 -0.780 0.606
C 0.238 -1.299 -0.766
N 1.130 -0.270 -1.320
S -1.602 1.537 -0.198
H -1.230 -1.092 0.880
H 0.470 -1.101 1.377
H -0.595 -1.425 -1.457
H 0.770 -2.244 -0.698
H -2.357 1.233 0.864

Changing bonds at start, saddle and product (Å; atoms numbered as listed): N7–S8 1.72, 2.83, 3.46; C3–S8 3.61, 3.16, 1.81